Substituent effects on [R][SiH2]Cl with formic acid, computed (electronic energies, gas phase; relative to separate molecules; lowest routes found; machine-learned potential, ±0.5 kcal/mol)

R = formyl: O=CO.O=C[SiH2]Cl → O=C[SiH2]OC(O)Cl

R,barrier relative to R = H / kcal/mol,reaction energy / kcal/mol
fluoromethyl,-2.9,+5.4
formyl,-2.4,+4.7
H,0.0,+5.7
allyl,+1.6,+5.6
dimethylphosphino,+2.1,+7.4
(R = H: 26.6 kcal/mol)